Calculated reactions, lowest barriers found (gas phase, electronic energies; relative to separate molecules; products apart, ions in contact; machine-learned potential)

From C=CNC(F)C=C
  N=CCC/C=C/F   barrier 41.2 ± 0.5 kcal/mol; energy change -0.1 ± 0.5 kcal/mol  ([3,3] sigmatropic shift)
  C=C/C=N/C=C.F   barrier 42.1 ± 0.5 kcal/mol; energy change 8.9 ± 0.5 kcal/mol  (loss of hydrogen fluoride)
  C=CC(F)/N=C/C   barrier 67.7 ± 0.5 kcal/mol; energy change -3.0 ± 0.5 kcal/mol  ([1,3] hydrogen shift)
  C=C=CF.CC=N   barrier 77.5 ± 0.5 kcal/mol; energy change 38.2 ± 0.5 kcal/mol
  C[C@H]1CC=N[C@@H]1F   barrier 78.0 ± 0.5 kcal/mol; energy change -21.2 ± 0.5 kcal/mol
From CN(C)SN(C#N)CO
  C=O.CN(C)SN=C=N   barrier 41.9 ± 0.6 kcal/mol; energy change 23.9 ± 0.6 kcal/mol  (loss of formaldehyde)
  C[N+](C)=S.[N-]=C=NCO   barrier 46.0 ± 2.1 kcal/mol; energy change 45.0 ± 2.1 kcal/mol  (dissociation)
  C=NC#N.CN(C)SO   barrier 50.7 ± 0.6 kcal/mol; energy change 23.9 ± 0.6 kcal/mol
  C=O.CN(C)SNC#N   barrier 58.3 ± 0.6 kcal/mol; energy change 19.5 ± 0.6 kcal/mol  (loss of formaldehyde)
  CN(C)C#N.OCN=S   barrier 58.8 ± 0.6 kcal/mol; energy change 32.1 ± 2.1 kcal/mol
  CN(C)SN(C#N)C=O.[H][H]   barrier 91.0 ± 0.6 kcal/mol; energy change 17.9 ± 0.6 kcal/mol  (loss of hydrogen)
From C=CCN/C=C\C(F)(F)F
  C=CC/N=C/C=C(F)F.F   barrier 38.3 ± 0.7 kcal/mol; energy change 24.4 ± 0.7 kcal/mol  (loss of hydrogen fluoride)
  FC(F)(F)CC1C=CCN1   barrier 82.1 ± 0.7 kcal/mol; energy change -15.4 ± 0.7 kcal/mol
From C=CNC(C=C)C(C)=O
  CC(=O)/C=C/CCC=N   barrier 31.9 ± 0.6 kcal/mol; energy change -10.2 ± 0.6 kcal/mol  ([3,3] sigmatropic shift)
  C=C[C@H]1N[C@H](C)OC1=C   barrier 47.3 ± 0.7 kcal/mol; energy change -2.1 ± 0.6 kcal/mol
  C=C[C@H]1N=CC[C@]1(C)O   barrier 55.6 ± 0.6 kcal/mol; energy change -9.4 ± 0.6 kcal/mol
  C=C=CC(C)=O.CC=N   barrier 61.4 ± 0.6 kcal/mol; energy change 22.8 ± 0.6 kcal/mol
  CC(=O)[C@H]1N=CC[C@@H]1C   barrier 77.4 ± 0.6 kcal/mol; energy change -25.6 ± 0.6 kcal/mol
From C=CC(F)N/C=C/P(C)C
  C=C=CN/C=C/P(C)C.F   barrier 54.4 ± 0.7 kcal/mol; energy change 28.9 ± 0.7 kcal/mol  (loss of hydrogen fluoride)
  C=CC(F)/N=C/CP(C)C   barrier 67.8 ± 0.7 kcal/mol; energy change 0.5 ± 0.7 kcal/mol  ([1,3] hydrogen shift)
  C/C=C\F.CP(C)C=C=N   barrier 71.4 ± 0.7 kcal/mol; energy change 26.3 ± 0.7 kcal/mol
  C[C@H]1C(P(C)C)=CN[C@@H]1F   barrier 96.1 ± 0.7 kcal/mol; energy change -19.9 ± 0.7 kcal/mol
From C=C1C(=O)C=C1N(C)C
  C=C=C(C=C=O)N(C)C   barrier 36.2 ± 0.6 kcal/mol; energy change 23.4 ± 0.6 kcal/mol  (ring opening)
  C=C1C(=O)C[C-]1[N+](=C)C   barrier 86.7 ± 0.7 kcal/mol; energy change 28.6 ± 0.6 kcal/mol  ([1,4] hydrogen shift)
  C#CC(=O)/C=C/N(C)C   barrier 104.1 ± 0.6 kcal/mol; energy change 14.5 ± 0.6 kcal/mol
From FC/C=C1/OCCC1F
  C=C[C@]1(F)OCC[C@@H]1F   barrier 49.6 ± 0.6 kcal/mol; energy change -7.8 ± 0.6 kcal/mol  ([1,3] shift of a group)
  C=CC1=C(F)CCO1.F   barrier 51.8 ± 0.6 kcal/mol; energy change 12.4 ± 0.6 kcal/mol  (loss of hydrogen fluoride)
  F.FC/C=C1\C=CCO1   barrier 58.1 ± 0.6 kcal/mol; energy change 6.7 ± 0.6 kcal/mol  (loss of hydrogen fluoride)
  FC[C@H]1[C@@H]2CCO[C@]12F   barrier 69.8 ± 2.1 kcal/mol; energy change 10.2 ± 0.6 kcal/mol
  C=C=C1OCCC1F.F   barrier 75.2 ± 0.6 kcal/mol; energy change 25.9 ± 0.6 kcal/mol  (loss of hydrogen fluoride)
From C=C(O)/C=N/C.CC/N=C(\N)F
  CC/N=C(/F)NC(C)(O)/C=N/C   barrier 54.4 ± 0.9 kcal/mol; energy change -11.6 ± 0.8 kcal/mol  (addition)
From C[N+]12[BH2-]C1NCCC2(F)CS
  CN1BCNCCC1(F)CS   barrier 43.3 ± 0.8 kcal/mol; energy change -28.3 ± 0.8 kcal/mol
From CC(=N)C(O)P.NCC(F)=S
  C[C@](N)(S/C(F)=C/N)[C@@H](O)P   barrier 24.8 ± 0.8 kcal/mol; energy change -10.7 ± 0.8 kcal/mol  (addition)
  C=C(N[C@](F)(S)CN)[C@H](O)P   barrier 30.2 ± 0.8 kcal/mol; energy change -7.5 ± 0.8 kcal/mol  (addition)
From C=CC(C=O)N/C=C/C1CC1
  N=CC(C/C=C/C=O)C1CC1   barrier 33.4 ± 0.8 kcal/mol; energy change -11.0 ± 0.8 kcal/mol  ([3,3] sigmatropic shift)
  C=CC(=C/[O-])/[NH+]=C\CC1CC1   barrier 38.4 ± 0.8 kcal/mol; energy change 5.3 ± 0.8 kcal/mol  ([1,4] hydrogen shift)
  C=CC/C=C/NC(C=C)C=O   barrier 60.4 ± 2.1 kcal/mol; energy change -6.6 ± 0.8 kcal/mol
  C/C=C/C=O.N=C=CC1CC1   barrier 61.6 ± 0.8 kcal/mol; energy change 15.9 ± 0.8 kcal/mol
  C[C@H]1[C@@H](C=O)N=C[C@H]1C1CC1   barrier 72.5 ± 0.8 kcal/mol; energy change -23.3 ± 0.8 kcal/mol
From C#C/C=C(/C)F.CC1(O)C=C1F
  C[C@@]1(F)C=C=C[C@@]2(F)[C@@H]1[C@]2(C)O   barrier 23.6 ± 0.8 kcal/mol; energy change -40.0 ± 0.8 kcal/mol  ([4+2] cycloaddition)
  C[C@]1(F)C=C=C[C@@]2(F)[C@@H]1[C@]2(C)O   barrier 25.0 ± 0.8 kcal/mol; energy change -39.2 ± 0.8 kcal/mol  ([4+2] cycloaddition)
  C[C@]1(F)C=C=C[C@@H]2[C@@]1(F)[C@@]2(C)O   barrier 25.0 ± 0.8 kcal/mol; energy change -39.3 ± 0.8 kcal/mol  ([4+2] cycloaddition)